Computed activation energies (gas phase, no zero-point energy; relative to separate molecules; closed-shell steps only; from a machine-learned potential)

From COC[O+](C)CCC(N)=O
* C=O.COCCC(=[NH2+])OC, Ea = 57.5 ± 0.8 kcal/mol

From C=N/C=C1\CC1C
* C/C=C1\C=NCC1, Ea = 38.1 ± 0.6 kcal/mol
* C/C=C1/C=NCC1, Ea = 41.5 ± 0.6 kcal/mol
* C/N=C/[C@@]12C[C@@H]1C2, Ea = 93.4 ± 0.5 kcal/mol

From C=C(F)CC=N.O=c1occ(CF)o1
* N=CC[C@H](F)C[C@@H]1OC(=O)O/C1=C\F, Ea = 44.2 ± 1.0 kcal/mol
* C=C(F)C/C=N/[C@H]1OC(=O)O[C@@H]1CF, Ea = 46.0 ± 1.0 kcal/mol
* N=C/C=C(\F)COC1OC=C(CF)O1, Ea = 65.2 ± 1.0 kcal/mol

From N=COC#CC#CCN
* C#N.NCC#CC=C=O, Ea = 22.6 ± 0.6 kcal/mol

From O=C1BOC1(S)CO
* O=C1BOCC1(O)S, Ea = 32.8 ± 0.6 kcal/mol
* OC[C@]12OB[C@@]1(O)S2, Ea = 34.5 ± 0.6 kcal/mol
* O=CC1(S)COBO1, Ea = 35.1 ± 0.6 kcal/mol
* O=C(BO)C(=S)CO, Ea = 40.5 ± 0.6 kcal/mol
* BOC1(CO)SC1=O, Ea = 48.7 ± 0.6 kcal/mol
* C=O.[OH+]=C1[BH-]2OC21S, Ea = 53.9 ± 0.6 kcal/mol
* O[C@]12BO[C@@]1(S)CO2, Ea = 54.9 ± 0.6 kcal/mol

From O=CSC/C=C1\CC1O
* C=C(C=O)CCSC=O, Ea = 32.5 ± 2.1 kcal/mol

From BC(O)=C=NC.O/C(F)=C\S
* C/N=C/C(=[OH+])[BH2-]C(S)C(=O)F, Ea = 13.5 ± 0.8 kcal/mol

From C=C(C)C1(F)CN1
* C=[NH+][C-](F)C(=C)C, Ea = 43.3 ± 0.5 kcal/mol
* C=C(C)C1=NC1.F, Ea = 50.7 ± 0.5 kcal/mol
* CC1=C(F)CNC1, Ea = 54.7 ± 2.1 kcal/mol
* C=C(C)/C(F)=N/C, Ea = 60.2 ± 0.5 kcal/mol
* C=C(C)C(=N)CF, Ea = 66.9 ± 0.5 kcal/mol

From CS[C@]12CC[C@H](C=C1Cl)C2
* C=C.CSC1=C(Cl)C=CC1, Ea = 47.2 ± 0.7 kcal/mol
* CSC1=C(Cl)[C@@H]2C[C@@H]2CC1, Ea = 57.6 ± 2.1 kcal/mol
* CCC1C=C(Cl)C(SC)=C1, Ea = 65.4 ± 2.1 kcal/mol
* C=C[C@]1(SC)CC=C[C@H]1Cl, Ea = 78.7 ± 0.7 kcal/mol

From CC1=CCC1C.NC1CC(=S)O1
* C[C@H]1C=C[C@]1(C)[C@@]1(S)C[C@@H](N)O1, Ea = 36.6 ± 0.9 kcal/mol
* C[C@H]1[C@H](N[C@H]2CC(=S)O2)C[C@H]1C, Ea = 67.8 ± 0.8 kcal/mol

From NC#C/C(S)=C(\N)CBr
* Br.C=C(N)C(S)=C=C=N, Ea = 33.5 ± 0.7 kcal/mol
* N=C(CBr)C(S)=C=CN, Ea = 41.6 ± 0.7 kcal/mol
* NC#CC(=S)C(N)CBr, Ea = 57.9 ± 0.6 kcal/mol
* N=C=[C-]/C([SH2+])=C(\N)CBr, Ea = 62.5 ± 0.7 kcal/mol
* [NH-]C=C=C(S)C(=[NH2+])CBr, Ea = 72.2 ± 0.7 kcal/mol
* N=C=C=C(S)C(N)CBr, Ea = 72.3 ± 0.7 kcal/mol

From BrCC1=CC1.C#CC(=S)C=S
* S=CC1=C=C[C@H]2C[C@@]2(CBr)S1, Ea = 7.2 ± 0.8 kcal/mol
* C#CC(=S)[C@H](S)[C@@H]1C/C1=C\Br, Ea = 16.2 ± 0.8 kcal/mol